Isomers by computed energy, kcal/mol (gas phase, electronic energies; best shapes found)

CC(=O)NC(C)C < CC(C)=C(C)NO < C=C(NO)C(C)C < CC(C)C1(C)NO1
0.0, 61.2 ± 0.5, 61.4 ± 0.5, 62.2 ± 0.5

CC#C[CH-]C#N < C=C/[C-]=C/C#N < [C-]#CC(C)C#N < CC1=[C-]C1C#N < CC#C[C-]=C=N < C=C=C=C[C-]=N < CC#CC1[C-]=N1
0.0, 6.9 ± 0.4, 15.4 ± 0.5, 23.5 ± 0.5, 26.9 ± 0.4, 46.6 ± 0.4, 46.7 ± 0.5

C=C(O)/C=C(\N)CC < CCC1(N)C=C(O)C1 < C=C(O)[C@@H]1N[C@H]1CC < C=C=CC(N)(O)CC
0.0, 15.3 ± 0.6, 16.7 ± 0.6, 20.1 ± 0.6

N#CCC(O)COS(=O)(=O)O < N#CCC(O)C[OH+]S(=O)(=O)[O-] < N#CCC1COS(=O)(O)(O)O1
0.0, 15.3 ± 0.8, 42.2 ± 0.8

C/C([O-])=C/CC#N < C=C([O-])CCC#N < C/C([O-])=C\CC#N < CC(=O)C[CH-]C#N < CC(C#N)C[C-]=O < C=C([O-])CC=C=N < C[C@@]1(O)[CH-][C@H]1C#N
0.0, 2.1 ± 0.5, 6.2 ± 0.5, 10.9 ± 0.5, 32.8 ± 0.5, 36.1 ± 0.5, 46.2 ± 0.5

C=C1C/C1=C(\C)OC < C=C1C/C1=C(/C)OC < COC1(C)CC2=C1C2
0.0, 0.8 ± 0.3, 52.0 ± 0.3

N[C@H]1[SiH2]C=N[C@H]1F < F[C@@H]1N[C@@H]2N[C@H]1[SiH2]2 < N=CC(F)NC=[SiH2] < F[C@@H]1NC=[NH+][C@H]1[SiH2-] < F[C@H]1C=[NH+][C@H]([SiH2-])N1
0.0, 19.1 ± 0.5, 32.3 ± 0.5, 32.9 ± 0.5, 47.9 ± 0.5

C[C@@H]1C[C@@H](Cl)C(=O)O1 < OC1=C(Cl)CC(O)C1 < CC1CC(Cl)=C(O)O1 < C[C@@]1(O)C[C@@]1(Cl)C=O < CC(O)CC(Cl)=C=O
0.0, 18.6 ± 0.6, 23.3 ± 0.6, 36.6 ± 0.6, 37.5 ± 0.6

N[C@@H]1O[C@@H](S)CC(=O)C1(Cl)Cl < O=C1CC(S)ONCC1(Cl)Cl < O[C@@]12C[C@@H](ONCC1(Cl)Cl)S2 < O=C(CC=S)C(Cl)(Cl)CNO < C=NOC(S)CC(O)=C(Cl)Cl < OC1=CC(S)ONCC1(Cl)Cl < C=C(O)C(Cl)(Cl)CNOC=S
0.0, 37.5 ± 0.8, 42.2 ± 0.8, 49.3 ± 0.8, 53.7 ± 0.8, 53.9 ± 0.8, 55.2 ± 0.8

C=P1(O)CC(C)SC1C < C[C@@H]1CP(CO)[C@@H](C)S1 < C=CCP(CO)C(C)S < C=CP(CO)CC(C)S
0.0, 2.5 ± 0.6, 23.4 ± 0.6, 25.5 ± 0.6